Isomers by computed energy, kJ/mol (gas phase, no zero-point energy; best shapes found; ±3 kJ/mol)

CSC(=O)C(=O)CC(C)=O < CSC(=O)C(=O)/C=C(\C)O < CSC1(O)OC(C)=CC1=O < CSC(=O)/C(O)=C\C(C)=O < C=C(O)CC(=O)C(=O)SC < C=C1CC(=O)C(O)(SC)O1 < C=C1CC(O)(C(=O)SC)O1
0, 16, 24, 40, 47, 72, 98

O=C/C=C/C(=O)C(=O)C#CF < O=C(C#CF)C(=O)[C@@H]1[C@@H]2O[C@@H]21 < O=C(C#CF)C(=O)C1[C]OC1
0, 248, 268